Hydrogen shift: 6 computed examples (gas phase, no zero-point energy; closed-shell steps only; machine-learned potential)

(reaction energy, barrier; kJ/mol)
C=C(F)C1=C(C)CCO1 → C=C(F)[C-]1[O+]=CCC1C: 182 ± 9, 285 ± 3
CC1CC(=C=O)CCN1 → CC1CC([C-]=O)=CC[NH2+]1: 272 ± 3, 297 ± 3
C[C@@H](Cl)[C@@H]1COC[SiH2]1 → C[C@@H](Cl)[C@@H]1C[OH+]C[SiH-]1: 244 ± 2, 292 ± 2
FC1CC=CSC1 → FC1[CH-][S+]=CCC1: 134 ± 2, 235 ± 2
CN1CSCC(=O)O1 → C[NH+]1CSC=C([O-])O1: 187 ± 2, 191 ± 2
C[C@@H]1C[C@@H](CS)CN1C → CC1C[C-](CS)C[NH+]1C: 279 ± 3, 313 ± 3